Computed reactions and their energies (gas phase, electronic energies; reactants and products apart; closed-shell steps only; machine-learned potential)

product, reaction energy (eV)

Start: C#CCC1CO1.COO
C#CCC(O)COOC	-1.33 ± 0.02
C=C(CC1CO1)OOC	-1.53 ± 0.02
COO/C=C/CC1CO1	-1.38 ± 0.02

Start: C=COC.COCC1CO1
COC[C@H]1CC[C@H](OC)O1	-2.27 ± 0.02
COC(CCC1CO1)OC	-1.26 ± 0.02

Start: C=COC.FC(F)(F)C1CO1
CO[C@H]1CC[C@H](C(F)(F)F)O1	-2.40 ± 0.03
C=C[O+](C)CC([O-])C(F)(F)F	1.73 ± 0.03
C=COCOC(C)C(F)(F)F	-1.54 ± 0.03
CC(O)C(F)(F)F.[CH]OC=C	1.57 ± 0.03
C=COCC(OC)C(F)(F)F	-1.15 ± 0.03
CO[C@H](C)[C@@H]1O[C@H]1C(F)(F)F	-1.12 ± 0.03
CO[C@H](C)[C@H]1O[C@@H]1C(F)(F)F	-1.12 ± 0.03
COCCC1(C(F)(F)F)CO1	-1.03 ± 0.03

Start: C=COC.OC1CO1
CO[C@H](C)O[C@H]1CO1	-0.88 ± 0.01
CO[C@H]1CC[C@@H](O)O1	-2.40 ± 0.01
CC(O)O.[CH]OC=C	1.53 ± 0.02

Start: C=COC.c1ccc(OC2CO2)cc1
CO[C@H]1C[C@@H]2C=C[C@H]1C=C2O[C@@H]1CO1	0.26 ± 0.02

Start: C=COC.OCCC1CO1
CO[C@H](C)OCC[C@@H]1CO1	-0.82 ± 0.02
CO[C@H](C)OCC[C@H]1CO1	-0.85 ± 0.02
CO[C@H]1CC[C@H](CCO)O1	-2.21 ± 0.02
COCCOCCC1CO1	-0.35 ± 0.02

Start: C=COC.c1ccc(C2CO2)cc1
CO[C@H]1C[C@@H]2C=C[C@@]1([C@@H]1CO1)C=C2	0.22 ± 0.02

Start: C=COC.CC(=O)NC1CO1
CO[C@H](C)O/C(C)=N\[C@H]1CO1	-0.11 ± 0.03

Start: C#CCC1CO1.C=COC
COCCC=C=CC1CO1	-0.97 ± 0.02
CO[C@H](C)C=C=C[C@@H]1CO1	-1.09 ± 0.02

Start: C=CCC1CO1.C=COC
CO[C@H](C)C/C=C/[C@@H]1CO1	-1.05 ± 0.02

Start: C=COC.c1coc(C2CO2)c1
CO[C@H]1C[C@@H]2C=C[C@@]1([C@H]1CO1)O2	-0.38 ± 0.02
CO[C@H](C)[C@@H]1C=CO/C1=C1/CO1	0.24 ± 0.02
C=C(OC)[C@H]1C=C[C@H]([C@H]2CO2)O1	-0.28 ± 0.02
COCCC1C=CO/C1=C1/CO1	0.35 ± 0.02
CO[C@H]1CC[C@@H](c2ccco2)O1	-2.24 ± 0.02
C=COC[C@]1([C@H]2CO2)C=CCO1	-0.26 ± 0.02
C=COC[C@]1([C@@H]2CO2)C=CCO1	-0.18 ± 0.02
CO[C@H](C)[C@@]1([C@@H]2CO2)C=C=CO1	2.09 ± 0.02

Start: C=COC.CN(C)C1CO1
CO[C@H]1CC[C@H](N(C)C)O1	-2.26 ± 0.03
CO[C@H](C)[C@]1(N(C)C)CO1	-1.05 ± 0.03
COCCCN(C)C1CO1	-0.80 ± 0.03